Calculated barriers (electronic energies, gas phase; machine-learned potential)

reaction, barrier (kJ/mol)
CCC(=N)OC#C/C=C\F>>CCC#N.O=C=C/C=C\F  75 ± 3
CC1(C)CC(S)=CN1>>CC1(C)C[C@@H]2S[C@@H]2N1  169 ± 2
CC1(C)CC(S)=CN1>>CC1(C)CC1(S)C=N  271 ± 9
CC1(C)CC(S)=CN1>>C.CC1=NC=C(S)C1  350 ± 9